Calculated reactions, lowest barriers found (electronic energies, gas phase; products apart; closed-shell steps only)

reaction, reaction energy, barrier (kcal/mol)
CONC1(O)CCCO1 >> CO/N=C(\O)CCCO  -2.7 ± 0.6  45.0 ± 0.6
CONC1(O)CCCO1 >> CO/N=C1\CCCO1.O  7.6 ± 0.6  53.8 ± 0.6
CONC1(O)CCCO1 >> CONC1=CCCO1.O  23.3 ± 0.6  55.5 ± 0.6
CONC1(O)CCCO1 >> COC1(NO)CCCO1  2.7 ± 0.6  68.8 ± 0.7
CONC1(O)CCCO1 >> CCCO/C(O)=N\OC  8.3 ± 0.6  95.7 ± 0.6
CCN(OC)C1(O)NO1 >> CCN(OC)C(=O)NO  -28.3 ± 0.6  25.2 ± 0.6
CCN(OC)C1(O)NO1 >> CCN(NC(=O)O)OC  -53.9 ± 0.6  47.0 ± 2.7
CCN(OC)C1(O)NO1 >> C/C=N/C1(O)NO1.CO  -22.1 ± 0.6  57.1 ± 0.7